Calculated relative energies of isomers, kcal/mol (gas phase, electronic energies; best shapes found; machine-learned potential, ±0.6 kcal/mol)

isomer,energy
N[C@H]1CO[C@@](Cl)(C=O)C1,0
O[C@@H]1N[C@H]2CO[C@]1(Cl)C2,0
N[C@H]1CO[C@H](C=O)[C@@H]1Cl,5
N[C@@H]1C=C([C@H](O)Cl)OC1,6
NC(/C=C(\Cl)C=O)CO,10
NC(C=O)C/C(Cl)=C\O,10
CC(Cl)(C=O)OCC=N,14
COC(Cl)(C=O)CC=N,16
N[C@H]1CO[C@]2(C1)O[C@H]2Cl,17